Calculated barriers (electronic energies, gas phase; closed-shell steps only; from a machine-learned potential)

Reactions of CCC/C(O)=C(\C)N
1. CCCC(O)C(C)=N; Ea = 254 ± 2 kJ/mol
2. CC(N)=C=O.CCC; Ea = 398 ± 2 kJ/mol
3. C.CCCC(O)=C=N; Ea = 462 ± 9 kJ/mol  (loss of methane)